Substituent effects on [R]C=CC(C)=O with hydroxyborane (addition), computed (gas phase, electronic energies; relative to separate molecules; lowest routes found; ±0.7 kcal/mol)

R = acetyl: BO.CC(=O)/C=C/C(C)=O → CC(=O)/C=C/C(C)OBO

barrier, reaction energy (kcal/mol)
- fluoromethyl  12.6  -48.1
- 4-pyridyl  10.9  -48.6
- H  11.3  -48.7
- acetoxy  14.2  -47.1
- acetyl  12.4  -49.0